Isomers by computed energy, kcal/mol (gas phase, no zero-point energy; best shapes found; from a machine-learned potential)

C1N[C@@H]2C[C@H]1N[SiH2]2  0
C=NC1CN[SiH2]C1  4 ± 1
C=NC1CCN[SiH2]1  7 ± 1
C=CC(N=C)[SiH2]N  14 ± 1
C=CN[SiH2]/C=N\C  20 ± 1
C/N=C\CCN=[SiH2]  48 ± 1
C=NCCCN=[SiH2]  49 ± 1
C=N[C@@H]1[SiH2][C@@H]1CN  51 ± 1

---

C=CC1=CNC[SiH2]1  0
C1=C2[SiH2]CNC2C1  27 ± 1
N=C[SiH2]C1=CCC1  27 ± 1
C#C[SiH2]CNC=C  30 ± 1
C=NC1CCC1=[SiH2]  53 ± 1

---

CCC/C(O[SiH2]C)=C(\O)F  0
CCCC(=O)C(O)(F)[SiH2]C  10 ± 1
CC/C=C(\O)C(O)(F)[SiH2]C  19 ± 1

---

C=N/C=C\C#CN  0
C/N=C/C=C=C=N  1 ± 1
CN1C=CC1=C=N  12 ± 1
CC(=N)C1=CC=N1  13 ± 1
CN1C=CC12C=N2  22 ± 1

---

Cc1ncco1  0
C#CNC(C)=O  30 ± 1
Cc1[nH+][c-]co1  48 ± 1
C#COC(C)=N  52 ± 1
CC1N=C=CO1  84 ± 2

---

CC(=O)C(Br)C=N  0
N[C@@H]1CC(=O)[C@H]1Br  7 ± 1
C=C(O)/C(Br)=C\N  9 ± 1
C=C(O)C(Br)C=N  9 ± 1

---

C[C@](O)(F)[C@](C)(C=O)SC=N  0
C[C@@]12SCN(O[C@@]1(C)F)[C@H]2O  25 ± 1
C[C@@]1(F)ONCS[C@@]1(C)C=O  30 ± 1
C=NO[C@@](C)(F)[C@@](C)(S)C=O  37 ± 1
C=C(F)C(C)(C=O)SCNO  54 ± 1

---

NC1CCCC1  0
CCCCC=N  10 ± 1
NCC1CCC1  21 ± 1
[NH3+]C1[CH-]CCC1  84 ± 1

---

CC(=O)OC1CCCC1  0
CC(=O)[C@@H]1CC[C@H](O)C1  9 ± 1
C[C@@]1(O)O[C@H]2CC[C@@H]1C2  11 ± 1
CCC(CC=O)C(C)=O  16 ± 1
CC(=O)C(C)CCC=O  17 ± 1
C=C(O)[C@@H]1CC[C@H](O)C1  21 ± 1

---

N#CC1CN=CN1  0
N#CC/C=N\C=N  13 ± 1
C=N[CH-]/[NH+]=C\C#N  38 ± 1